Loss of hydrogen fluoride, calculated reaction energy (gas phase, no zero-point energy; products apart; closed-shell steps only)

(reaction energy; kcal/mol)
- C=C=C=C(F)B(N)N → C#CC#CB(N)N.F: 8 ± 1
- CNC(F)(CBr)NN → CN/C(=C\Br)NN.F: 19 ± 1
- CC1=C(F)CC=C1S → CC1=C=CC=C1S.F: 77 ± 2
- N[C@@H]1CO[C@@](O)(F)C1=O → F.NC1COC(=O)C1=O: 3 ± 1
- CCCC(F)C(C)(C)COC → CC/C=C\C(C)(C)COC.F: 19 ± 1
- CC(C)(Cl)CC(O)F → CC(C)(Cl)/C=C/O.F: 20 ± 1